Computed barriers and reaction energies (gas phase, electronic energies; products apart; machine-learned potential, ±0.7 kcal/mol)

CS(=O)/[CH:1]=C/[NH:2][CH2:3]C=[CH2:4]>>CS(=O)[CH:1](C=[NH:2])[CH2:4]C=[CH2:3]
broken N2–C3; formed C1–C4
ΔE -5.7 kcal/mol, activation energy 46.4 kcal/mol

C=CCN/C=C/S([CH3:1])=[O:2]>>C=CCN/C=C/[S+]([CH2-:1])[OH:2]
broken C1–H3; formed O2–H3
ΔE 31.6 kcal/mol, activation energy 51.0 kcal/mol

C=C[CH2:2]N/[CH:1]=C/S(C)=[O:3]>>C=C[CH:2]1N[CH:1]1[CH-][S+](C)[OH:3]
broken C2–H4; formed C1–C2, O3–H4
ΔE 35.2 kcal/mol, activation energy 67.2 kcal/mol

CS(=O)/[CH:1]=[CH:2]/N[CH2:3]C=[CH2:4]>>CS(=O)[CH:1]1[CH2:2]N[CH:3]=C[CH2:4]1
broken C3–H5; formed C1–C4, C2–H5
ΔE -20.6 kcal/mol, activation energy 74.0 kcal/mol

CS(/[CH:1]=C/NC[CH:2]=[CH2:3])=[O:4]>>C[S+]1[C-:1]=CNC[CH:2]([CH3:3])[O:4]1
broken C1–H5; formed C2–O4, C3–H5
ΔE 25.6 kcal/mol, activation energy 104.6 kcal/mol


CP(C)[CH:3](C=[CH2:4])[NH:2]/C=[CH:1]/C=O>>CP(C)/[CH:3]=C\[CH2:4][CH:1](C=O)C=[NH:2]
broken N2–C3; formed C1–C4
ΔE 1.7 kcal/mol, activation energy 46.9 kcal/mol

C=C[CH:2](N/[CH:1]=C/C=[O:3])P(C)C>>C=C[C@@:2]1(P(C)C)N[C@H:1]1/C=C\[OH:3]
broken C2–H4; formed C1–C2, O3–H4
ΔE 21.3 kcal/mol, activation energy 65.5 kcal/mol

CP(C)[CH:3](C=[CH2:4])N/[CH:2]=[CH:1]/C=O>>CP(C)[C:3]1=C[CH2:4][CH:1](C=O)[CH2:2]N1
broken C3–H5; formed C1–C4, C2–H5
ΔE -15.0 kcal/mol, activation energy 67.8 kcal/mol

CP(C)C([NH:2]/C=[CH:1]/C=O)[CH:3]=[CH2:4]>>CP(C)[C@@H]1[N:2]=C[C@H:1](C=O)[C@@H:3]1[CH3:4]
broken N2–H5; formed C1–C3, C4–H5
ΔE -12.5 kcal/mol, activation energy 71.5 kcal/mol

CP(C)C(N/C=[CH:1]/C=[O:4])[CH:2]=[CH2:3]>>CP(C)[C@H]1NC=[C:1]=C[O:4][C@H:2]1[CH3:3]
broken C1–H5; formed C2–O4, C3–H5
ΔE 33.6 kcal/mol, activation energy 97.1 kcal/mol


C(=[CH2:1])[NH:2][CH:3](C=[CH2:4])C1CCC1>>C([CH2:1][CH2:4]/C=[CH:3]\C1CCC1)=[NH:2]
broken N2–C3; formed C1–C4
ΔE -5.9 kcal/mol, activation energy 43.8 kcal/mol

C=[CH:1][NH:2][CH:3](C=[CH2:4])C1CCC1>>C(=[CH:3]\C1CCC1)/[CH3:4].C=[C:1]=[NH:2]
broken C1–H5, N2–C3; formed C4–H5
ΔE 19.9 kcal/mol, activation energy 61.2 kcal/mol

C=[CH:4][CH:3](C1CCC1)[NH:2]C=[CH2:1]>>C([CH3:1])=[NH:2].C=[C:4]=[CH:3]C1CCC1
broken N2–C3, C4–H5; formed C1–H5
ΔE 26.1 kcal/mol, activation energy 65.9 kcal/mol

C(=[CH2:1])[NH:2]C(C1CCC1)[CH:3]=[CH2:4]>>C1=[N:2][C@@H](C2CCC2)[C@@H:3]([CH3:4])[CH2:1]1
broken N2–H5; formed C1–C3, C4–H5
ΔE -24.0 kcal/mol, activation energy 72.1 kcal/mol

C=C[NH:1][CH:2](C1CCC1)[CH:3]=C>>C=C/[N:1]=[CH:2]/C1CCC1.C=[CH2:3]
broken N1–H4, C2–C3; formed C3–H4
ΔE 19.4 kcal/mol, activation energy 100.8 kcal/mol


C=CC(N[CH:2]=[CH2:1])B(O)[OH:3]>>C=C[C@H]1N[C@@H:2]([CH3:1])[O:3]B1O
broken O3–H4; formed C1–H4, C2–O3
ΔE -8.3 kcal/mol, activation energy 38.0 kcal/mol

C=C[CH:2](NC=[CH2:1])B(O)O>>C=C[C:2](/[NH+]=C\[CH3:1])=[B-](O)O
broken C2–H3; formed C1–H3
ΔE 8.5 kcal/mol, activation energy 39.3 kcal/mol

OB(O)[CH:3](C=[CH2:4])[NH:2]C=[CH2:1]>>OB(O)/[CH:3]=C\[CH2:4][CH2:1]C=[NH:2]
broken N2–C3; formed C1–C4
ΔE -10.3 kcal/mol, activation energy 43.3 kcal/mol

C=[CH:1][NH:2][CH:3](C=[CH2:4])B(O)O>>C=[C:1]=[NH:2].OB(O)/[CH:3]=C/[CH3:4]
broken C1–H5, N2–C3; formed C4–H5
ΔE 17.9 kcal/mol, activation energy 62.5 kcal/mol

C=CC(B(O)O)[NH:2]C=[CH2:1]>>C=CC(B(O)O)/[N:2]=C/[CH3:1]
broken N2–H3; formed C1–H3
ΔE -7.7 kcal/mol, activation energy 63.9 kcal/mol